Calculated relative energies of isomers, eV (electronic energies, gas phase; best shapes found)

| isomer | energy |
|---|---|
| O=COCC(P)Cl | 0.00 |
| O=COC(P)CCl | 0.01 ± 0.02 |
| P[C@H]1CO[C@H](Cl)O1 | 0.50 ± 0.02 |
| OC(Cl)OCC=P | 0.88 ± 0.02 |

---

| isomer | energy |
|---|---|
| C=C(Cl)C(O)=S | 0.00 |
| O/C=C(\Cl)C=S | 0.21 ± 0.02 |
| S=C1OCC1Cl | 0.51 ± 0.02 |
| OCC(Cl)=C=S | 0.94 ± 0.02 |
| SC1=C(Cl)CO1 | 1.39 ± 0.02 |
| OCC#CSCl | 1.58 ± 0.02 |

---

| isomer | energy |
|---|---|
| C1CSSC1 | 0.00 |
| S=CCCS | 0.87 ± 0.02 |
| CC1CS1=S | 1.10 ± 0.02 |

---

| isomer | energy |
|---|---|
| CCC[C@]1(CC)S[C@H]1Cl | 0.00 |
| CCC/C(=C/S)C(C)Cl | 0.05 ± 0.03 |
| C/C=C(/CCC)C(S)Cl | 0.25 ± 0.03 |

---

| isomer | energy |
|---|---|
| C[C@H](N)[C@@]12CC[C@]1(C)C2=C=O | 0.00 |
| CC(=N)[C@]12CC[C@@]1(C)/C2=C\O | 0.02 ± 0.03 |
| C/C(N)=C1\CCC1(C)C#CO | 0.48 ± 0.03 |

---

| isomer | energy |
|---|---|
| CC1=C[C@H]2CN=C(C)[C@H]2O1 | 0.00 |
| C=NC(C)c1ccc(C)o1 | 0.45 ± 0.03 |
| C=N/C(C)=C\C=C/C(C)=O | 0.88 ± 0.03 |
| [CH2-]/[NH+]=C(/C)c1ccc(C)o1 | 1.43 ± 0.03 |

---

| isomer | energy |
|---|---|
| S=c1[nH]scc1CBr | 0.00 |
| S=c1s[nH]cc1CBr | 0.21 ± 0.02 |
| N=C(S)C(=C=S)CBr | 1.13 ± 0.02 |
| N=CSSC#CCBr | 1.93 ± 0.02 |
| [S+]#C/C(=C\N[S-])CBr | 1.98 ± 0.02 |
| S=C=C(CBr)C1NS1 | 2.12 ± 0.02 |
| SC1=C(CBr)C2SN12 | 2.79 ± 0.02 |

---

| isomer | energy |
|---|---|
| CNC(C)[Si](C)(C)C#N | 0.00 |
| CC1N(C)C(=N)[Si]1(C)C | 0.74 ± 0.03 |
| C=[Si](C)C(=N)N(C)CC | 2.14 ± 0.03 |

---

| isomer | energy |
|---|---|
| C=C(C)C(F)/C=C/C(C)C | 0.00 |
| C=C(C)/C(F)=C\C(C)(C)C | 0.06 ± 0.03 |
| C=C(C)[C@H](F)[C@@H]1CC1(C)C | 0.18 ± 0.03 |

---

| isomer | energy |
|---|---|
| CC[C@]1(C)C=N[C@@H](C)O1 | 0.00 |
| CCC1(C)C=NCCO1 | 0.44 ± 0.03 |
| C=C/N=C\C(C)(O)CC | 0.98 ± 0.03 |